Isomers, calculated energies in kJ/mol (gas phase, no zero-point energy; best shapes found; ±3 kJ/mol)

C1=C/C(=C\C2CO2)CC[SiH2]1 < COC1C=C2CC[SiH2]C=C21 < CO/C=C/C1=C=C[SiH2]CC1 < CO/C=C/C12C=C1[SiH2]CC2
0, 21, 91, 160

CO[SiH2]C(=O)C(Cl)CS < CO[SiH2][C@@H]1OCS[C@H]1Cl < CO[SiH2]/C(=C\Cl)OCS < CO[SiH2]/C(=[C-]\Cl)[OH+]CS
0, 17, 78, 368